Calculated relative energies of isomers, kcal/mol (gas phase, electronic energies; best shapes found)

isomer,energy
C=C1CCC(B(O)O)C1=N,0.0
N#CC1CCCCOB1O,0.6 ± 0.7
C=CCCC(C#N)B(O)O,5.7 ± 0.7
C[C@H]1C[C@@H]1[C@@H](C#N)B(O)O,9.6 ± 0.7
OB(O)C1=C=NCCCC1,25.4 ± 0.7
CC1CCC(B(O)O)=C=N1,35.2 ± 0.7

isomer,energy
CN[C@H]1CC[C@](O)(Cl)C1,0.0
C/N=C/CCC(Cl)CO,11.5 ± 0.6
CN[C@H]1CC[C@@]1(Cl)CO,18.6 ± 0.6

isomer,energy
CC(=N)/C(ON)=C(\C)N,0.0
C=C(N)/C(ON)=C(/C)N,3.9 ± 0.6
CC1(N)CC(N)=C1ON,14.1 ± 0.6
CC(=[NH2+])/C(O[NH-])=C(/C)N,43.2 ± 2.1

isomer,energy
BO[C@]1(F)CC[C@@H](O)O1,0.0
[BH3-]/[O+]=C(/F)CCC(=O)O,23.1 ± 0.6
[BH3-][OH+]C1(F)CC=C(O)O1,53.4 ± 0.6

isomer,energy
CS/C=C(/N)C=O,0.0
CSCC(=N)C=O,1.1 ± 0.5
CC(N)(C=O)C=S,5.3 ± 0.5
CO/C=C(/N)C=S,17.1 ± 0.5
CS/C=C1/NC1O,36.6 ± 0.5
CS[C@H]1C(=N)[C@@H]1O,36.9 ± 0.5

isomer,energy
CCC(F)SCC(C)=O,0.0
CCC(F)S/C=C(\C)O,8.6 ± 0.6
C=C(O)CSC(F)CC,12.1 ± 0.6

isomer,energy
C=C(C)/C(N)=C(O)\C=C/Cl,0.0
C=C(C)/C(N)=C(O)\C=C\Cl,0.4 ± 0.7
CC1(C)C(N)=C(O)/C1=C/Cl,5.2 ± 0.7
CC(C)=C(N)C(O)=C=CCl,17.9 ± 0.7
CC(C)/C(N)=C(/O)C#CCl,21.7 ± 0.7
CC(C)C(=[NH2+])C([O-])=C=CCl,26.1 ± 0.8

isomer,energy
N/C=C(/S)CBr,0.0
NCC(=S)CBr,5.2 ± 0.4
C=C(CN)SBr,7.2 ± 0.4
NC/C(S)=C\Br,7.5 ± 0.4
SC1(CBr)CN1,17.2 ± 0.4

isomer,energy
CC1=NC=CCC1(C)CN,0.0
C[C@H]1N[C@@H]2C=C[C@@]1(C)CN2,2.8 ± 0.7
C[C@H]1N=CC=C[C@@]1(C)CN,3.5 ± 0.7
C[C@@H]1C=CN=C[C@]1(C)CN,4.9 ± 0.7
CC1=N[C@@H]2C[C@@H]2[C@@]1(C)CN,8.5 ± 0.7
C[C@H]1NC=C[C@H]2[C@@H](N)[C@@]12C,9.5 ± 0.7

isomer,energy
CC1=N[SiH](O)CC1(C)C,0.0
C/N=C1/O[SiH2]CC1(C)C,37.3 ± 0.6
CC1=NO[SiH2]CC1(C)C,63.0 ± 0.6
C=C1NO[SiH2]CC1(C)C,73.3 ± 0.6